Computed reactions and barriers (electronic energies, gas phase; reactants and products apart)

reactant: OC(=[CH2:1])[N:2](S)[CH2:3][OH:4]
product: O/C([CH3:1])=[N:2]\S.[CH2:3]=[O:4]
bonds: broken N2-C3, O4-H5; formed C1-H5
barrier: 1.27 ± 0.02 eV
reaction energy: 0.21 ± 0.02 eV

reactant: OC(=[CH2:1])[N:2](S)[CH2:3][OH:4]
product: O/C([CH3:1])=[N:2]/S.[CH2:3]=[O:4]
bonds: broken N2-C3, O4-H5; formed C1-H5
barrier: 1.79 ± 0.02 eV
reaction energy: 0.19 ± 0.02 eV

reactant: C=[C:1]([OH:2])[N:3](S)CO
product: C=[C:1]=[O:2].OC[NH:3]S
bonds: broken C1-N3, O2-H4; formed N3-H4
barrier: 1.81 ± 0.02 eV
reaction energy: 0.70 ± 0.02 eV

reactant: OCN(S)C(=[CH2:1])[OH:2]
product: OCN(S)C([CH3:1])=[O:2]
bonds: broken O2-H3; formed C1-H3
barrier: 2.05 ± 0.02 eV
reaction energy: -1.06 ± 0.02 eV

reactant: C=C(O)[N:1](S)[CH2:2][OH:3]
product: C=C(O)[NH:1]S.[CH2:2]=[O:3]
bonds: broken N1-C2, O3-H4; formed N1-H4
barrier: 2.41 ± 0.02 eV
reaction energy: 0.83 ± 0.02 eV

---

reactant: C=C(C)[C:1]1(/C=C/S)C(C)=C[NH:2]1
product: C=C(C)[C:1](/C=C/S)=C(/C)C=[NH:2]
bonds: broken C1-N2
barrier: 1.14 ± 0.03 eV
reaction energy: -0.96 ± 0.03 eV

reactant: C[C:2](C1(/C=C/S)[NH:3]C=[C:4]1C)=[CH2:1]
product: C[C:2]1([CH3:1])[C@]2(/C=C/S)[N:3]=C[C@@:4]21C
bonds: broken N3-H5; formed C1-H5, C2-C4
barrier: 2.35 ± 0.03 eV
reaction energy: 0.34 ± 0.03 eV

reactant: C[C:2](C1(/C=C/S)[NH:3]C=[C:4]1C)=[CH2:1]
product: C[C@H:2]1[C@]2(/C=C/S)[N:3]=C[C@:4]2(C)[CH2:1]1
bonds: broken N3-H5; formed C1-C4, C2-H5
barrier: 2.69 ± 0.03 eV
reaction energy: -0.20 ± 0.03 eV

---

reactant: C/C(=N\S)[CH:3]=[S:4].N[CH:2](C=[NH:1])CO
product: C/C(=N\S)[CH2:3][S:4][NH:1]/C=[C:2](/N)CO
bonds: broken C2-H5; formed N1-S4, H5-C3
barrier: 1.24 ± 0.04 eV
reaction energy: -0.20 ± 0.04 eV

reactant: C/[C:3](C=S)=N\[SH:4].NC(CO)[CH:2]=[NH:1]
product: C[C@@:3](C=S)(N=[S:4])[NH:1][CH2:2][C@H](N)CO
bonds: broken S4-H5; formed N1-C3, C2-H5
barrier: 1.83 ± 0.04 eV
reaction energy: 0.51 ± 0.09 eV

reactant: C/C(=N\S)[CH:2]=[S:3].N=CC(N)C[OH:1]
product: C/C(=N\S)[CH2:2][S:3][O:1]CC(N)C=N
bonds: broken O1-H4; formed O1-S3, H4-C2
barrier: 2.30 ± 0.04 eV
reaction energy: -0.14 ± 0.04 eV